Loss of hydrogen fluoride: 6 computed examples (gas phase, electronic energies; products apart; closed-shell steps only; ±0.6 kcal/mol)

barrier, reaction energy in kcal/mol
C[C@@H]1N[C@]1(F)C#N | CC1N=C1C#N.F | 63 | 21
N/C(F)=C1/N=C(F)CC=C1Cl | F.N=C=C1N=C(F)CC=C1Cl | 63 | 21
CC/C(F)=C\SCl | CC=C=CSCl.F | 77 | 27
C=NON(F)/C(C)=N\C | C=NO/N=C(\C)N=C.F | 36 | -35
C=CC1=CC(F)C1 | C=CC1=CC=C1.F | 76 | 47
C=C(CC)[C@@](C)(Br)[C@@](C)(F)S | C=C(CC)C(C)(Br)C(C)=S.F | 46 | 10